Calculated reactions and barriers (gas phase, electronic energies; reactants and products apart; closed-shell steps only)

reactant: C=C(C)[C:2](C)(C#[CH:1])[CH:3]=[NH:4]
product: C=C(C)[C:2](C)=C=[CH2:1].[CH:3]#[N:4]
bonds: broken C2–C3, N4–H5; formed C1–H5
barrier: 37.4 ± 0.6 kcal/mol
reaction energy: 2.1 ± 0.7 kcal/mol

reactant: C#CC(C)(C(=[CH2:3])[CH3:4])[CH:1]=[NH:2]
product: C#CC1(C)C(=[CH2:4])[CH2:3][NH:2][CH2:1]1
bonds: broken C4–H5; formed C1–H5, N2–C3
barrier: 72.9 ± 2.1 kcal/mol
reaction energy: -4.5 ± 0.6 kcal/mol

reactant: C#CC(C)(C=[NH:1])[C:2](C)=[CH2:3]
product: C#CC1(C)C=[N:1][C:2]1(C)[CH3:3]
bonds: broken N1–H4; formed N1–C2, C3–H4
barrier: 84.8 ± 0.6 kcal/mol
reaction energy: 4.2 ± 0.6 kcal/mol

reactant: Cl[C:4]1=CC=[CH:3]CC1[CH:2]=[CH2:1]
product: Cl[C@@:4]12C=C[C@H:3]3C[C@@H]1[C@@H:2]2[CH2:1]3
bonds: formed C1–C3, C2–C4
barrier: 31.1 ± 0.6 kcal/mol
reaction energy: -9.7 ± 0.6 kcal/mol

reactant: C=[CH:1][CH:2]1C[CH:3]=CC=C1Cl
product: C=[CH:1][CH:3]1C=CC(Cl)=[CH:2]C1
bonds: broken C1–C2; formed C1–C3
barrier: 49.2 ± 0.6 kcal/mol
reaction energy: 1.1 ± 0.6 kcal/mol

reactant: Cl[C:4]1=CC=[CH:3]CC1[CH:2]=[CH2:1]
product: Cl[C@@:4]12C=C[C@H:3]3C[C@@H]1[C@H:2]3[CH2:1]2
bonds: formed C1–C4, C2–C3
barrier: 61.8 ± 2.1 kcal/mol
reaction energy: 18.4 ± 0.6 kcal/mol

reactant: C=[CH:1][CH:2]1C(Cl)=CC=C[CH2:3]1
product: C=[CH2:1].Clc1ccc[cH:3][cH:2]1
bonds: broken C1–C2, C3–H4; formed C1–H4
barrier: 64.5 ± 0.6 kcal/mol
reaction energy: -8.5 ± 0.6 kcal/mol

reactant: C=[CH:1]C1C[CH:2]=CC=[C:3]1Cl
product: C=[C:1]1[C@H]2C[CH2:2]C=C[C@:3]21Cl
bonds: broken C1–H4; formed C1–C3, C2–H4
barrier: 66.7 ± 0.6 kcal/mol
reaction energy: 19.2 ± 0.6 kcal/mol

reactant: B[C@H]([C@](C)(N)[N:2]=[CH2:3])[CH3:1]
product: B[C@@H]1[C@](C)(N)[NH:2][CH2:3][CH2:1]1
bonds: broken C1–H4; formed C1–C3, N2–H4
barrier: 92.3 ± 0.6 kcal/mol
reaction energy: -13.9 ± 0.6 kcal/mol

reactant: CCO[CH2:3]N=[O:4].FN1NC[C:2]1=[O:1]
product: CCO/[CH:3]=N/[O:4][C:2]1([OH:1])CNN1F
bonds: broken C3–H5; formed O1–H5, C2–O4
barrier: 33.7 ± 0.9 kcal/mol
reaction energy: -33.4 ± 0.8 kcal/mol

reactant: C#C/[N:3]=C/[SH:4].N[C:2]1=NC(=[CH2:1])C1
product: C#C[N:3](C=[S:4])[C:2]1(N)CC([CH3:1])=N1
bonds: broken S4–H5; formed C1–H5, C2–N3
barrier: 12.8 ± 0.8 kcal/mol
reaction energy: -21.3 ± 0.8 kcal/mol

reactant: C#C/N=C/[SH:3].NC1=N[C:2](=[CH2:1])C1
product: C#C/N=C/[S:3][CH2:1][CH:2]1CC(N)=N1
bonds: broken S3–H4; formed C1–S3, C2–H4
barrier: 50.1 ± 0.9 kcal/mol
reaction energy: -25.0 ± 0.8 kcal/mol

reactant: C#C/N=[CH:3]/S.N[C:2]1=NC(=[CH2:1])C1
product: C#C/N=[C:3](/S)[CH2:1]C1=N[CH:2](N)C1
bonds: broken C3–H4; formed C1–C3, C2–H4
barrier: 56.7 ± 0.8 kcal/mol
reaction energy: -20.1 ± 0.8 kcal/mol

reactant: C/C=[C:1](/[CH2:2]C(C)=O)[O:3]C
product: CC=[C:1]=[CH:2]C(C)=O.C[OH:3]
bonds: broken C1–O3, C2–H4; formed O3–H4
barrier: 62.4 ± 0.4 kcal/mol
reaction energy: 27.6 ± 0.4 kcal/mol

reactant: CC1(/C(=N/[CH3:1])[O:2][CH3:3])CCN[SiH2]1
product: CC1(C(N=[CH2:1])=[O:2])CCN[SiH2]1.[CH4:3]
bonds: broken C1–H4, O2–C3; formed C3–H4
barrier: 64.9 ± 0.8 kcal/mol
reaction energy: -4.0 ± 0.8 kcal/mol

reactant: C[C:4]1=N[CH2:3]CC1[C:2]#[CH:1]
product: C[C@:4]12N=[CH:3]C[C@H]1[C:2]2=[CH2:1]
bonds: broken C3–H5; formed C1–H5, C2–C4
barrier: 54.8 ± 0.6 kcal/mol
reaction energy: 6.5 ± 0.6 kcal/mol

reactant: C(#[CH:1])[CH:2]1CCN=[C:3]1[CH3:4]
product: C(=[CH2:1])=[CH:2]CCN=[C:3]=[CH2:4]
bonds: broken C2–C3, C4–H5; formed C1–H5
barrier: 65.5 ± 0.6 kcal/mol
reaction energy: 29.1 ± 0.6 kcal/mol

reactant: C#C[CH:1]1C(C)=N[CH2:3][CH2:2]1
product: C#C/[C:1](=C(\C)N=[CH2:3])[CH3:2]
bonds: broken C1–H4, C2–C3; formed C2–H4
barrier: 97.4 ± 0.6 kcal/mol
reaction energy: 18.9 ± 0.6 kcal/mol

reactant: C#C[CH:1]1CCN=[C:2]1[CH3:3]
product: C#C[CH2:1]CCN=[C:2]=[CH2:3]
bonds: broken C1–C2, C3–H4; formed C1–H4
barrier: 100.6 ± 0.6 kcal/mol
reaction energy: 29.6 ± 0.6 kcal/mol

reactant: CN(S)S[S:3][CH:1](C)[OH:2]
product: CN(S)S[SH:3].C[CH:1]=[O:2]
bonds: broken C1–S3, O2–H4; formed S3–H4
barrier: 50.7 ± 0.6 kcal/mol
reaction energy: 16.2 ± 0.6 kcal/mol

reactant: CN(S)[S:3][S:2][CH:1](C)O
product: CN(S)[S:3]([CH:1](C)O)=[S:2]
bonds: broken C1–S2; formed C1–S3
barrier: 52.6 ± 0.6 kcal/mol
reaction energy: 11.4 ± 0.6 kcal/mol

reactant: CN(S)[S:4][S:3][CH:1](C)[OH:2]
product: CN(S)[S:4][OH:2].C[CH:1]=[S:3]
bonds: broken C1–O2, S3–S4; formed O2–S4
barrier: 70.8 ± 0.6 kcal/mol
reaction energy: 35.5 ± 0.6 kcal/mol

reactant: CN(S)SS[CH:2]([CH3:1])[OH:3]
product: CN(S)SS[CH:2]=[O:3].[CH4:1]
bonds: broken C1–C2, O3–H4; formed C1–H4
barrier: 90.5 ± 0.6 kcal/mol
reaction energy: 9.8 ± 0.6 kcal/mol

reactant: O=[C:1]1[BH-:2]2C[NH+:3]2C=C[O:4]1
product: C1=C[O:4][BH:2]C[NH:3]1.[O+]#[C-:1]
bonds: broken C1–B2, C1–O4, B2–N3; formed B2–O4
barrier: 26.4 ± 0.6 kcal/mol
reaction energy: -14.7 ± 0.6 kcal/mol

reactant: O=[C:1]1[BH-:2]2C[NH+:3]2C=C[O:4]1
product: [O+]#[C:1][BH-:2]1C[NH:3]C=C[O:4]1
bonds: broken C1–O4, B2–N3; formed B2–O4
barrier: 32.5 ± 0.6 kcal/mol
reaction energy: -4.1 ± 0.6 kcal/mol

reactant: O=C1OC=C[NH+:3]2[BH-:1]1[CH2:2]2
product: O=C1OC=C[N+:3](=[CH2:2])[BH2-:1]1
bonds: broken B1–C2, N3–H4; formed B1–H4
barrier: 51.5 ± 0.6 kcal/mol
reaction energy: -0.4 ± 0.6 kcal/mol

reactant: O=[C:1]1[BH-:2]2C[NH+]2C=C[O:3]1
product: O=[C:1]=[B-:2]1C[NH+]1/C=C\[OH:3]
bonds: broken C1–O3, B2–H4; formed O3–H4
barrier: 79.0 ± 0.6 kcal/mol
reaction energy: 53.4 ± 0.6 kcal/mol

reactant: CC(C)/C(C=[C:1]=S)=N/[CH:2](N)N
product: CC(C)/C(=C/[CH:1]=S)N=[C:2](N)N
bonds: broken C2–H3; formed C1–H3
barrier: 18.2 ± 0.8 kcal/mol
reaction energy: -24.6 ± 0.8 kcal/mol

reactant: CC(C)/C(=N/C(N)[NH2:2])[CH:1]=C=S
product: CC(C)/C(=N/C(N)[NH3+:2])[C:1]#C[S-]
bonds: broken C1–H3; formed N2–H3
barrier: 20.1 ± 0.8 kcal/mol
reaction energy: 13.3 ± 0.8 kcal/mol

reactant: CC(C)/C(C=C=S)=N/[CH:1]([NH2:2])[NH2:3]
product: CC(C)/C(C=C=S)=N/[CH:1]=[NH:2].[NH3:3]
bonds: broken C1–N3, N2–H4; formed N3–H4
barrier: 55.7 ± 0.8 kcal/mol
reaction energy: 11.6 ± 0.8 kcal/mol

reactant: CC(C)/C(C=C=S)=[N:1]/[CH:2](N)[NH2:3]
product: CC(C)C(C=C=S)=[NH:1].N[CH:2]=[NH:3]
bonds: broken N1–C2, N3–H4; formed N1–H4
barrier: 61.9 ± 0.8 kcal/mol
reaction energy: 9.8 ± 0.8 kcal/mol

reactant: CC(C)/C(=N/C(N)[NH2:3])[CH:1]=[C:2]=S
product: CC(C)C1=NC(N)[NH:3][CH2:1]1.[S+]#[C-:2]
bonds: broken C1–C2, N3–H4; formed C1–N3, C1–H4
barrier: 89.7 ± 0.8 kcal/mol
reaction energy: 26.5 ± 0.8 kcal/mol

reactant: C[N:1]1C[C@@]2(N)CC[C@:2]1(C)[NH:3]2
product: C[NH:1]CC1(N)CC[C:2](C)=[N:3]1
bonds: broken N1–C2, N3–H4; formed N1–H4
barrier: 55.0 ± 0.7 kcal/mol
reaction energy: -2.2 ± 0.7 kcal/mol

reactant: C[N:1]1C[C@@]2(N)CC[C@:2]1([CH3:3])N2
product: C[NH:1]CC1(N)CC[C:2](=[CH2:3])N1
bonds: broken N1–C2, C3–H4; formed N1–H4
barrier: 67.6 ± 0.7 kcal/mol
reaction energy: 7.6 ± 0.7 kcal/mol

reactant: CN1C[C@@:1]2([NH2:2])CC[C@]1(C)[NH:3]2
product: CN1C[C:1](=[NH:2])CCC1(C)[NH2:3]
bonds: broken C1–N3, N2–H4; formed N3–H4
barrier: 69.3 ± 0.7 kcal/mol
reaction energy: 2.9 ± 0.7 kcal/mol

reactant: CN1[C@]2(C)CC[C@@:2]([NH2:3])(N2)[CH2:1]1
product: CN(C1(C)CC[C:2](=[NH:3])N1)[CH3:1]
bonds: broken C1–C2, N3–H4; formed C1–H4
barrier: 83.2 ± 0.7 kcal/mol
reaction energy: -0.6 ± 0.7 kcal/mol

reactant: CN1C[C@:1]2([NH2:2])N[C@@]1(C)C[CH2:3]2
product: CN1C[C:1](=[NH:2])NC1(C)C[CH3:3]
bonds: broken C1–C3, N2–H4; formed C3–H4
barrier: 94.2 ± 0.7 kcal/mol
reaction energy: -0.4 ± 0.7 kcal/mol